[R]CC(=O)C=C with hydroxyborane (addition): computed barriers for 8 substituents R (gas phase, electronic energies; relative to separate molecules; lowest routes found; machine-learned potential)

R = allyl: BO.C=CCCC(=O)C=C → C=CCC/C(=C/C)OBO

barrier, kcal/mol
BO.C=CC(=O)CCOC → C/C=C(/CCOC)OBO: 8.3 ± 0.8
BO.C=CCCC(=O)C=C → C=CCC/C(=C/C)OBO: 9.9 ± 0.8
BO.C=CC(=O)COC(F)(F)F → C/C=C(/COC(F)(F)F)OBO: 11.6 ± 0.9
BO.C=CC(=O)CC(F)(F)F → C/C=C(/CC(F)(F)F)OBO: 11.2 ± 0.8
BO.C=CC(C)=O → C/C=C(/C)OBO: 9.5 ± 0.6
BO.C=CC(=O)Cc1ccc(C#N)cc1 → C/C=C(/Cc1ccc(C#N)cc1)OBO: 10.1 ± 1.1
BO.C=CC(=O)CC(C)=O → C/C=C(/CC(C)=O)OBO: 10.8 ± 0.7
BO.C=CC(=O)CF → C/C=C(/CF)OBO: 9.1 ± 0.6